Lowest calculated barriers found (gas phase, electronic energies; products apart)

product, barrier, reaction energy (kcal/mol)

Reactions of C=C/C=C\S
C/C=C\C=S	25.1 ± 0.3	-2.5 ± 0.3
C/C=C/C=S	49.4 ± 0.3	-4.3 ± 0.4
S=CC1CC1	50.5 ± 2.0	5.9 ± 0.4
SC1C=CC1	54.1 ± 0.4	11.7 ± 0.3


Reactions of C=CC(CCO)OC(C)=O
CC(=O)OC/C=C/CCO	43.3 ± 0.4	0.1 ± 0.4
C=C/C=C/CO.CC(=O)O	48.5 ± 0.5	11.5 ± 0.4
C=C/C=C\CO.CC(=O)O	52.7 ± 0.4	13.1 ± 0.4
CC(=O)O[C@@H]1CCO[C@H]1C	57.0 ± 0.4	-14.1 ± 0.4
C=CC(CCO)OC(=C)O	73.0 ± 0.4	26.7 ± 0.4
C=C1OCCC(CCO)O1	77.0 ± 0.4	17.6 ± 0.4
C=CC(C)=O.O=CCCO	83.8 ± 0.4	22.6 ± 0.4
C=CC(C)OC(C)=O.C=O	92.6 ± 0.4	18.1 ± 0.4


Reactions of C=CC(CO)OC(C)=O
CC(=O)OC/C=C/CO	41.9 ± 0.4	1.6 ± 0.4
C=C[C@@H]1CO[C@@](C)(O)O1	44.4 ± 0.4	6.1 ± 0.4
C/C=C\OC(C)=O.C=O	47.4 ± 0.4	18.7 ± 0.4
C=CC(O)COC(C)=O	58.1 ± 0.4	0.0 ± 0.4
CC(=O)O[C@@H]1C[C@H]1CO	60.0 ± 0.4	5.8 ± 0.4
C=CC(=C)OC(C)=O.O	65.7 ± 0.4	10.6 ± 0.4
CC(=O)O[C@@H]1CO[C@@H]1C	70.9 ± 0.4	6.2 ± 0.4
CC(=O)OC1CCOC1	72.2 ± 0.4	-9.3 ± 0.4
CC(=O)CCC(=O)CO	75.7 ± 0.4	-8.4 ± 0.4
CC1(O)CC=C(CO)O1	78.4 ± 0.4	2.1 ± 0.4
C=CCOC(C)=O.C=O	97.1 ± 0.4	21.6 ± 0.4